Easiest computed reactions found for CS[SiH2]Cl, by partner (gas phase, no zero-point energy; reactants and products apart; closed-shell steps only; machine-learned potential)

- nitrone → CSCN(C)O[SiH2]Cl (barrier 7.8 ± 0.6 kcal/mol, reaction energy -30.2 ± 0.6 kcal/mol)
- dimethylborane → CB(C)Cl.CS[SiH3] (barrier 14.0 ± 0.5 kcal/mol, reaction energy -0.5 ± 0.5 kcal/mol)
- phosphaethene → CSPC[SiH2]Cl (barrier 17.9 ± 0.4 kcal/mol, reaction energy -25.6 ± 0.4 kcal/mol)
- hydrogen bromide → CS.Cl[SiH2]Br (barrier 20.3 ± 0.3 kcal/mol, reaction energy -6.8 ± 0.4 kcal/mol)
- hydroxylamine → CS[SiH](Cl)ON.[H][H] (barrier 26.2 ± 0.4 kcal/mol, reaction energy -19.5 ± 0.4 kcal/mol)
- isoprene → C/C=C(/C)C[SiH](Cl)SC (barrier 28.8 ± 0.6 kcal/mol, reaction energy -32.9 ± 0.6 kcal/mol)
- formic acid → CSC=O.O[SiH2]Cl (barrier 30.8 ± 0.5 kcal/mol, reaction energy -6.4 ± 0.5 kcal/mol)
- dimethylamine → CS[SiH](Cl)N(C)C.[H][H] (barrier 31.0 ± 0.5 kcal/mol, reaction energy -12.3 ± 0.5 kcal/mol)
- aniline → CS[Si@H](Cl)[C@@H]1C=CCC=C1N (barrier 39.6 ± 0.8 kcal/mol, reaction energy +0.4 ± 0.8 kcal/mol)
- trimethylamine → C.C[N+](C)(C)[SiH]([S-])Cl (barrier 64.7 ± 0.6 kcal/mol, reaction energy -30.1 ± 0.6 kcal/mol)
- borane → BCl.C.[SiH2]=S (barrier 64.7 ± 0.4 kcal/mol, reaction energy +12.5 ± 0.3 kcal/mol)